Computed reactions, easiest found (electronic energies, gas phase; reactants and products apart; closed-shell steps only; machine-learned potential)

NC1COC=NS1
- N=CCS/N=C\O: barrier 50 ± 1 kcal/mol, ΔE 6 ± 1 kcal/mol
- NC1C[S+]1/N=C\[O-]: barrier 53 ± 1 kcal/mol, ΔE 20 ± 1 kcal/mol  ([1,4] shift of a group)
- OCC1NC=NS1: barrier 58 ± 1 kcal/mol, ΔE -3 ± 1 kcal/mol
- N=CCOCN=S: barrier 65 ± 1 kcal/mol, ΔE 46 ± 2 kcal/mol
- N=CCO/C=N\S: barrier 65 ± 1 kcal/mol, ΔE 20 ± 1 kcal/mol
- C1O[C@H]2NS[C@@H]1N2: barrier 66 ± 1 kcal/mol, ΔE 6 ± 1 kcal/mol
- C1N=S2NC2CO1: barrier 73 ± 2 kcal/mol, ΔE 48 ± 1 kcal/mol

---

C=C(OC)OCO
- C=O.COC(C)=O: barrier 22 ± 1 kcal/mol, ΔE -14 ± 1 kcal/mol  (loss of formaldehyde)
- C=C(O)OC.C=O: barrier 51 ± 1 kcal/mol, ΔE 12 ± 1 kcal/mol  (loss of formaldehyde)
- C#COC.OCO: barrier 86 ± 1 kcal/mol, ΔE 43 ± 1 kcal/mol

---

C[C@H](N)C[C@H](C)Cl
- C=CCC(C)N.Cl: barrier 54 ± 1 kcal/mol, ΔE 23 ± 1 kcal/mol  (loss of hydrogen chloride)
- C/C=C/C(C)N.Cl: barrier 56 ± 1 kcal/mol, ΔE 20 ± 1 kcal/mol  (loss of hydrogen chloride)

---

C=C1PO/C1=C\S.C[C@]1(Cl)N[C@@H]1Cl
- CC1(Cl)C=N1.SCC12O[PH]1=C2CCl: barrier 44 ± 1 kcal/mol, ΔE 9 ± 1 kcal/mol

---

CN/C(F)=C(/C)C(C)N=S
- CC1=C(F)N(C)SNC1C: barrier 35 ± 2 kcal/mol, ΔE -24 ± 2 kcal/mol
- C/C=C(C)/C(F)=N/C.N=S: barrier 40 ± 2 kcal/mol, ΔE 12 ± 2 kcal/mol
- CN/C(F)=C(C)\C(C)=N\S: barrier 52 ± 2 kcal/mol, ΔE -25 ± 2 kcal/mol  ([1,3] hydrogen shift)
- CN=C=C(C)C(C)N=S.F: barrier 55 ± 2 kcal/mol, ΔE 19 ± 2 kcal/mol  (loss of hydrogen fluoride)

---

CC(C)COC(C)(C)CN
- CC(C)COC(C)(C)C=N.[H][H]: barrier 105 ± 1 kcal/mol, ΔE 30 ± 1 kcal/mol  (loss of hydrogen)

---

C1C[NH2+]1
- C=[NH+]C: barrier 67 ± 1 kcal/mol, ΔE -9 ± 1 kcal/mol

---

CO[C@H](C=S)[C@H](C)C(C)C
- C=O.CC(C)C(C)/C=C/S: barrier 43 ± 1 kcal/mol, ΔE 10 ± 1 kcal/mol  (loss of formaldehyde)
- CC(C)C(C)C=C=S.CO: barrier 72 ± 1 kcal/mol, ΔE 16 ± 1 kcal/mol  (loss of methanol)

---

C=C(N(C)C)C(C)(O)F
- CC(=[N+](C)C)C(C)([O-])F: barrier 37 ± 1 kcal/mol, ΔE 21 ± 1 kcal/mol  ([1,4] hydrogen shift)
- C=C(C(C)=O)N(C)C.F: barrier 42 ± 1 kcal/mol, ΔE 10 ± 1 kcal/mol  (loss of hydrogen fluoride)
- CC(=O)C(C)(F)N(C)C: barrier 43 ± 1 kcal/mol, ΔE -6 ± 1 kcal/mol
- C=C(O)C(=C)N(C)C.F: barrier 47 ± 1 kcal/mol, ΔE 17 ± 1 kcal/mol  (loss of hydrogen fluoride)
- C=C(F)C(=C)N(C)C.O: barrier 78 ± 1 kcal/mol, ΔE 22 ± 1 kcal/mol  (loss of water)
- C=CN(C)C.CC(=O)F: barrier 84 ± 1 kcal/mol, ΔE 5 ± 1 kcal/mol
- C.C=C(C(=O)F)N(C)C: barrier 89 ± 1 kcal/mol, ΔE 4 ± 1 kcal/mol  (loss of methane)

---

CCOCC#CC=C(C)C
- C=C=CC=C(C)C.CC=O: barrier 50 ± 1 kcal/mol, ΔE 4 ± 1 kcal/mol  (loss of acetaldehyde)
- CC1OCC#CCC1(C)C: barrier 114 ± 1 kcal/mol, ΔE 9 ± 1 kcal/mol

---

CC(=S)[C@H](NO)[C@@H](C)O
- C/C(S)=C\C(C)O.N=O: barrier 47 ± 1 kcal/mol, ΔE 34 ± 1 kcal/mol
- CC(=S)C=N.CC=O.O: barrier 48 ± 1 kcal/mol, ΔE -11 ± 1 kcal/mol
- CC(=S)C(=N)C(C)O.O: barrier 51 ± 1 kcal/mol, ΔE -28 ± 1 kcal/mol  (loss of water)
- C/C=C(\NO)C(C)=S.O: barrier 60 ± 1 kcal/mol, ΔE 9 ± 1 kcal/mol  (loss of water)
- CC(O)/C=N\O.C[C]S: barrier 62 ± 1 kcal/mol, ΔE 62 ± 1 kcal/mol
- C/C(S)=C(\NO)C(C)O: barrier 65 ± 1 kcal/mol, ΔE 4 ± 1 kcal/mol  ([1,3] hydrogen shift)

---

C[C@H]1[C@H]2BC[C@H](C)[C@@H]12
- C[C@H]1BC[C@H](C)C=C1: barrier 38 ± 1 kcal/mol, ΔE -6 ± 1 kcal/mol
- CC1=CBCC(C)C1: barrier 76 ± 1 kcal/mol, ΔE -17 ± 1 kcal/mol